Calculated barriers for different R in [R]C1=CC(=O)NC1=O with vinyl alcohol ([4+2] cycloaddition) (gas phase, no zero-point energy; relative to separate molecules; closed-shell steps only; lowest routes found; ±0.9 kcal/mol)

R = cyclopropyl: C=CO.O=C1C=C(C2CC2)C(=O)N1 → O=C1NC2=C[C@@]1(C1CC1)[C@@H](O)CO2

| R | barrier (kcal/mol) | reaction energy (kcal/mol) |
|---|---|---|
| methylsulfonyl | 60.3 | +47.7 |
| dihydroxyboryl | 67.4 | +54.4 |
| aminomethyl | 70.5 | +49.9 |
| trifluoromethoxy | 71.0 | +49.8 |
| cyclopropyl | 71.8 | +54.8 |